Computed reactions, easiest found (gas phase, electronic energies; products apart, ions in contact; closed-shell steps only; machine-learned potential, ±0.6 kcal/mol)

reactant: C[C@@H](NF)[C@@H](S)ON
product: CC(C=S)NF.NO
barrier: 41.6 kcal/mol
reaction energy: +20.6 kcal/mol

reactant: C[C@@H](NF)[C@@H](S)ON
product: CC(=N)C(S)ON.F
barrier: 49.2 kcal/mol
reaction energy: -36.9 kcal/mol

reactant: C[C@@H](NF)[C@@H](S)ON
product: C[C@@](N)(F)[C@@H](S)ON
barrier: 53.0 kcal/mol
reaction energy: -52.5 kcal/mol

reactant: C[C@@H](NF)[C@@H](S)ON
product: C/C(=C\S)NF.NO
barrier: 66.8 kcal/mol
reaction energy: +17.6 kcal/mol

reactant: C=C=C(C)C(C)([SiH3])N(C)C
product: C=C/C(C)=C(\C)[SiH3].C=NC
barrier: 40.1 kcal/mol
reaction energy: -2.1 kcal/mol

reactant: C=C=C(C)C(C)([SiH3])N(C)C
product: C=C([SiH3])N(C)C.CC#CC
barrier: 51.8 kcal/mol
reaction energy: +13.7 kcal/mol

reactant: C=C=C(C)C(C)([SiH3])N(C)C
product: C=C=C(C)C(=C)[SiH3].CNC
barrier: 68.3 kcal/mol
reaction energy: +12.6 kcal/mol

reactant: C=C=C(C)C(C)([SiH3])N(C)C
product: C=C=C=C.CC([SiH3])N(C)C
barrier: 104.7 kcal/mol
reaction energy: +35.3 kcal/mol

reactant: COCCC#[N+]COC
product: C=O.C=[N+]=CCCOC
barrier: 32.9 kcal/mol
reaction energy: +11.3 kcal/mol

reactant: COCCC#[N+]COC
product: COCC=C=NC[OH+]C
barrier: 41.2 kcal/mol
reaction energy: +22.5 kcal/mol

reactant: COCCC#[N+]COC
product: C=O.C[N+]#CCCOC
barrier: 59.2 kcal/mol
reaction energy: -1.4 kcal/mol

reactant: COCCC#[N+]COC
product: COCCC1=NC[OH+]C1
barrier: 81.3 kcal/mol
reaction energy: -0.8 kcal/mol

reactant: COCCC#[N+]COC
product: COCC=C=[NH+]COC
barrier: 93.8 kcal/mol
reaction energy: +13.3 kcal/mol